Calculated reaction energies (gas phase, electronic energies; reactants and products apart; closed-shell steps only; from a machine-learned potential)

product, reaction energy (kJ/mol)

Start: CC1(S)CCNN1
CC1([S-])CCN[NH2+]1	75 ± 2
CCNNC(C)=S	-16 ± 2
Start: COC(C)/C=C([SiH3])/C=C/Cl
CO[C@H](C)[C@H]1C([SiH3])=C[C@@H]1Cl	25 ± 3
C/C=C\C(=C\CCl)[SiH2]OC	-145 ± 3
CO/C(C)=C/C([SiH3])=C\CCl	-20 ± 3
CO[C@H]1C[C@H]1/C([SiH3])=C\CCl	46 ± 3
CC/C=C(/C=C/Cl)[SiH2]OC	-154 ± 3
C.CC1C=C(/C=C/Cl)[SiH2]O1	-171 ± 3
CC(/C=C/Cl)=C\C(C)O[SiH3]	-144 ± 3
Start: CC[Si]1(C)CCNC1
C=NC[Si](C)(C)CC	29 ± 2
C=[Si](CC)CCNC	176 ± 2
C/C=[Si](\C)CCNC	170 ± 2
C/C=[Si](/C)CNCC	184 ± 2
C=[Si](CC)CNCC	186 ± 2
C/C=[Si](/C)CCNC	169 ± 2
C/C=[Si](\C)CNCC	183 ± 2
CC/[Si](C)=C/CNC	173 ± 2
CCN/C=[Si](/C)CC	171 ± 2
Start: CN1C=CSC1
CN1CC1C=S	94 ± 2
CN1[C]CSC1	98 ± 2
C[N+]1=CSC[CH-]1	118 ± 2
C=[N+]1[CH-]CSC1	126 ± 2
CC/N=C\C=S	38 ± 2
Start: CO[C@H](N)[C@H](C)[C@H](C)N
CO.C[C@@H](C=N)[C@H](C)N	65 ± 3
C=C[C@@H](C)[C@@H](N)OC.N	68 ± 3
CN[C@@H](C)[C@@H](C)[C@@H](N)O	-12 ± 3
CCC(C)N.COC=N	45 ± 3
CO[C@H](N)[C@H](C)CCN	12 ± 3
Start: CC/C=C(\C=O)CCO
CC/C=C1/CCOC1O	-14 ± 2
C=C(C=O)CCC.C=O	80 ± 2
C=C/C(C=O)=C/CC.O	51 ± 2
O/C=C(/CCO)C1CC1	72 ± 2
CCC1OCC/C1=C\O	4 ± 2
C=O.CC/C=C(/C)C=O	80 ± 2
Start: BC#CC(C)S
BC(S)=C=CC	6 ± 2
B/C=C1/SC1C	-39 ± 2
Start: C=C(C)C(F)(C=O)OC=N
C/C(CNC=O)=C(/F)C=O	-58 ± 3
CC(C)=C(F)C=O.N=C=O	-39 ± 3
C=C(C)C(F)(C=O)NC=O	-64 ± 3
C=C(C)C(O)(F)C=O.[C-]#[NH+]	91 ± 3
C#N.C=C(C)C(O)(F)C=O	28 ± 3
C=C(C)c1oc[nH+]c1[O-].F	16 ± 3
C=C1COCC1(F)OC=N	17 ± 3
Start: CC1=C2CC(C1)O2
C[C@@]12[C]O[C@@H](C1)C2	-117 ± 1
Start: CN(C[SiH3])CC(C)(N)CSN
C/C(=C\SN)CN(C)C[SiH3].N	53 ± 3
C[SiH2]N(C)CC(C)(N)CSN	-134 ± 3
C.CN(C[SiH3])CC(=N)CSN	42 ± 3
CCN([SiH3])CC(C)(N)CSN	-89 ± 3
CC(=N)CSN.CN(C)C[SiH3]	58 ± 3
Start: ClC1CCCN1
C1=NCCC1.Cl	61 ± 2
C1=CNCC1.Cl	89 ± 2
N=CCCCCl	41 ± 2
ClC1C[CH-]C[NH2+]1	334 ± 2
Start: CS/C=C(\N)Cl.N[C@H](O)[C@H](O)F
CSC[C@](N)(Cl)O[C@@H](N)[C@H](O)F	-63 ± 4
CSC[C@](N)(Cl)N[C@H](O)[C@H](O)F	-60 ± 4